Calculated relative energies of isomers, kJ/mol (electronic energies, gas phase; best shapes found; from a machine-learned potential, ±2 kJ/mol)

CO/N=C(\[SiH3])CO < CO/[N+]([O-])=C(/C)[SiH3] < C=C([SiH3])N(O)OC
0, 110, 153

CC(C=O)C(=N)CO < N=C(CO)CCC=O < CC(N)(C=C=O)CO < N=C(CO)C/C=C/O < N/C(=C/O)C/C=C\O < N[C@]1(CO)C[C@H]1C=O < N/C(=C/O)C/C=C/O < NC1(CO)C/C1=C/O
0, 6, 25, 34, 41, 46, 55, 127

C=C1CCC(N)=N1 < C=C1CCC(=N)N1 < CC1=NC(N)=CC1 < C=C1CC=C(N)N1 < C=C(CC)N=C=N
0, 4, 15, 56, 85

C=C(OC(C)=O)C(C)Br < C/C(Br)=C1\COC(C)O1 < C=COCC(=O)C(C)Br < C=CO/C(CO)=C(/C)Br
0, 66, 98, 155

CCCP1=[NH+]C=1[O-] < C[C@H]1CP2N[C@]12O < CC1C[P-][NH+]=C1O
0, 17, 20

CC(=S)NCCS < CC1(S)NCCS1 < C/C(S)=N/CCS < CC1([S-])[NH2+]CCS1
0, 11, 41, 98